Easiest reactions found, calculated (gas phase, electronic energies; relative to separate molecules; machine-learned potential, ±4 kJ/mol)

{
 "reactant": "C=C(P)C(F)=S.CC#C/C=C/N",
 "reactions_kj_mol": [
  {
   "product": "CC(=C=CC=[NH2+])C/C(P)=C(\\F)[S-]",
   "barrier": 23,
   "reaction_energy": -16,
   "type": "addition"
  }
 ]
}